Easiest reactions found, calculated (gas phase, no zero-point energy; reactants and products apart; closed-shell steps only)

reaction, reaction energy, barrier (kcal/mol)
CN1CC(=O)CCP1C>>C=PCCC(=O)CNC,+29 ± 1,56 ± 1
CN1CC(=O)CCP1C>>C=NP(C)CCC(=C)O,+20 ± 1,61 ± 1
CN1CC(=O)CCP1C>>CN1C=C(O)CCP1C,+8 ± 1,70 ± 1
CN1CC(=O)CCP1C>>CN1CC(O)=CCP1C,+9 ± 1,70 ± 1
CN1CC(=O)CCP1C>>C=CP(C)N(C)CC=O,+25 ± 1,86 ± 1
CN1CC(=O)CCP1C>>CP1CCC2(O)CN1C2,+18 ± 1,94 ± 1
CCP(C)C(=N)C(C)O>>CC(O)C#N.CCPC,+13 ± 1,57 ± 1
CCP(C)C(=N)C(C)O>>C=CC(=N)P(C)CC.O,+14 ± 1,71 ± 1
CCP(C)C(=N)C(C)O>>CC=O.CCPC.[C-]#[NH+],+45 ± 1,80 ± 1
C=C(N)C(=C)Cl.ON1COCS1>>C/C(N)=C(/Cl)CC1OCSN1O,-30 ± 1,43 ± 2
C=C(N)C(=C)Cl.ON1COCS1>>C/C(Cl)=C(/N)CC1OCN(O)S1,-31 ± 1,43 ± 2